Calculated relative energies of isomers, kcal/mol (electronic energies, gas phase; best shapes found; machine-learned potential, ±0.5 kcal/mol)

isomer,energy
C/N=C(/C)C=C(C)C,0.0
C=NC1(C)CC1(C)C,11.5
C=C1C(NC)C1(C)C,28.7
CC1N(C)[C]C1(C)C,39.6
CN1[C@@H]2C(C)(C)[C@@]21C,44.7

isomer,energy
C/C=N\C=C/C=O,0.0
C[C@@H]1N=C[C@@H]2O[C@H]12,7.2
C=C[C@H]1O[C@H]1C=N,21.0
CC1C=[O+][CH-]C=N1,31.3

isomer,energy
C/C(CC(C)Cl)=N\CO,0.0
CCC(Cl)/C(C)=N/CO,0.1
CC/C(Cl)=C(/C)NCO,3.3

isomer,energy
N/C=C/C(=O)CS,0.0
N=C/C=C(/O)CS,10.9
N/C=C\C1(O)CS1,13.7
NC=C=C(O)CS,30.7
[NH3+]C=C=C([O-])CS,63.4

isomer,energy
C=CNCC(C)C(C)=O,0.0
C[C@@H]1CN[C@@H]2CO[C@]12C,6.3
CC1=C(C)OCCNC1,9.1
C=C(C)C(=C)OCCN,15.9
C=C(C)C(C)OCC=N,17.7
C=NCCO/C(C)=C/C,22.1
C=NC/C(C)=C(/C)OC,26.2

isomer,energy
C[C@]1(CO)CC(=S)C[C@@]1(C)O,0.0
C[C@@]1(O)CC(S)=C[C@]1(C)CO,3.2
CC(=O)C(C)(/C=C(\C)S)CO,11.3

isomer,energy
CC/N=C(/C)S,0.0
C/C=N/C(C)S,4.6
CCN1SC1C,19.3

isomer,energy
O=C=NC(Cl)C=O,0.0
O=C1NC(Cl)C1=O,8.0
O=C1C(O)=NC1Cl,20.9

isomer,energy
O=C1NC=CC1O,0.0
N=C/C=C\C(=O)O,1.8
O=C1N=CCC1O,4.0
OC1=NC=CC1O,14.4
N=C/C=C(/O)C=O,18.6
O[C@@]12NC=C[C@@H]1O2,30.0
[O-]C1[NH+]=CC=C1O,34.8
O=C/C=C\N[C]O,42.9
O=C1[NH+]=CCC1[O-],52.5

isomer,energy
CO/S(=C/[O-])#[N+]SSC,0.0
CON(SC)SSC=O,2.6
CON(SC=O)SSC,3.1